[R]CN=C=N with furan (addition): computed barriers for 6 substituents R (gas phase, no zero-point energy; relative to separate molecules; lowest routes found; ±3 kJ/mol)

R = silyl: N=C=NC[SiH3].c1ccoc1 → N#CN(C[SiH3])C1C=COC1

barrier, reaction energy (kJ/mol)
trifluoromethoxy: 137, -30
oxiranyl: 146, -19
bromo: 137, -28
H: 155, -24
dihydroxyboryl: 148, -16
silyl: 148, -21